Loss of ethanol: 4 computed examples (electronic energies, gas phase; closed-shell steps only; ±0.6 kcal/mol)

(barrier; kcal/mol)
C=NCNC(=O)OCC | C=NCN=C=O.CCO | 58
CCOCCCF | C=CCF.CCO | 70
CCOC(S)C(C)C | CC(C)C=S.CCO | 38
CCO[C@H](N)[C@@H](N)O | CCO.N=CC(N)O | 63